Computed activation energies (electronic energies, gas phase; relative to separate molecules; closed-shell steps only)

Start: N#COC1=NC2CN2C1

| product | barrier (eV) | kind |
|---|---|---|
| N#COC1C=NCC=N1 | 2.02 ± 0.03 |  |
| N#COC1=CNCC=N1 | 2.29 ± 0.03 |  |
| N#COC1CN=CC=N1 | 2.35 ± 0.03 |  |

Start: CC(=O)C(=O)Cl.NC(=O)C1CP1

| product | barrier (eV) | kind |
|---|---|---|
| CC(O)(O/C(N)=C1\CP1)C(=O)Cl | 1.61 ± 0.04 | addition |
| CC(=O)[C@H](Cl)OP1C[C@@H]1C(N)=O | 2.46 ± 0.04 | addition |
| CC(=O)[C@]1(Cl)OC[C@H](C(N)=O)P1 | 2.63 ± 0.09 |  |

Start: CC([SiH2]SS)P/C=C\F

| product | barrier (eV) | kind |
|---|---|---|
| C=C[SiH2]SS.FCC=P | 2.22 ± 0.03 |  |
| C[C@H]1[SiH2]SS[C@H](F)CP1 | 2.26 ± 0.03 |  |
| C=CP[C@H](C)[Si@@H](F)SS | 2.44 ± 0.03 |  |
| C/C=[SiH]\SS.FCC=P | 2.55 ± 0.03 |  |
| F[C@H]1CP[C@H]([SiH2]SS)C1 | 3.91 ± 0.03 |  |

Start: C=CNC(N)CC=N

| product | barrier (eV) | kind |
|---|---|---|
| N[C@H]1CC=N[C@@H](N)C1 | 1.60 ± 0.02 |  |
| CC=N.N=CCC=N | 2.11 ± 0.02 |  |
| C=C/N=C/CC=N.N | 2.41 ± 0.02 | loss of ammonia |
| C=CN.N=CCC=N | 2.82 ± 0.02 |  |
| C=CN1[C@H](N)C[C@H]1N | 2.98 ± 0.02 |  |

Start: NC1(F)CN1

| product | barrier (eV) | kind |
|---|---|---|
| F.NC1=NC1 | 1.83 ± 0.02 | loss of hydrogen fluoride |
| F.N=C1CN1 | 2.10 ± 0.02 | loss of hydrogen fluoride |
| N=C(F)CN | 2.13 ± 0.02 |  |
| [CH2-]/[NH+]=C(\N)F | 2.17 ± 0.02 | ring opening |
| N=C(N)CF | 2.66 ± 0.02 |  |

Start: C=C1OCO[Si@H](N)[C@]1([SiH3])CO

| product | barrier (eV) | kind |
|---|---|---|
| C=C(OCO[SiH2]N)C(=[SiH2])CO | 2.68 ± 0.03 |  |
| C=C(OC=O)C([SiH3])(CO)[SiH2]N | 2.92 ± 0.03 |  |
| C=C[C@]1(CO)[SiH2]OCO[Si@@H]1N | 3.28 ± 0.03 |  |
| C#C[C@@]([SiH3])(CO)[Si@@H](N)OCO | 3.51 ± 0.03 |  |
| N[Si@H]1OCO[C@@H]2COC[C@]21[SiH3] | 3.79 ± 0.03 |  |

Start: C=C1CCOCC1

| product | barrier (eV) | kind |
|---|---|---|
| C=CC(=C)CCO | 3.36 ± 0.01 |  |
| C#CCCOCC | 5.20 ± 0.01 |  |
| C=C1CCOC1C | 6.13 ± 0.02 |  |

Start: C=CC(CO)CCO

| product | barrier (eV) | kind |
|---|---|---|
| C/C=C/CCO.C=O | 1.96 ± 0.01 | loss of formaldehyde |
| C/C=C\CCO.C=O | 2.04 ± 0.01 | loss of formaldehyde |
| C[C@H]1OCC[C@@H]1CO | 2.43 ± 0.01 |  |
| C[C@H]1OC[C@@H]1CCO | 3.01 ± 0.01 |  |
| OCC1CCOCC1 | 3.06 ± 0.01 |  |
| C=CC(=C)CCO.O | 3.15 ± 0.01 | loss of water |
| OCCC1CCOC1 | 3.37 ± 0.01 |  |
| OCC[C@H]1C[C@@H]1CO | 3.58 ± 0.01 |  |
| C=CCCCO.C=O | 4.03 ± 0.01 | loss of formaldehyde |
| C=CC(C)CO.C=O | 4.10 ± 0.02 | loss of formaldehyde |